Calculated reactions, lowest barriers found (gas phase, no zero-point energy; reactants and products apart; closed-shell steps only)

C[C@H]([C@@H](C)N)[C@H]1CO1

| product | reaction energy (kcal/mol) | barrier (kcal/mol) | kind |
|---|---|---|---|
| C[C@@H](N)[C@@H](C)CC=O | -22 ± 1 | 64 ± 2 |  |
| C.C[C@H](C=N)[C@H]1CO1 | +16 ± 1 | 86 ± 2 | loss of methane |

C[C@H]1CC[C@](C)(Br)O1

| product | reaction energy (kcal/mol) | barrier (kcal/mol) | kind |
|---|---|---|---|
| Br.C=C1CCC(C)O1 | +23 ± 1 | 27 ± 1 | loss of hydrogen bromide |
| CC(=O)CCC(C)Br | 0 ± 1 | 55 ± 1 |  |
| C[C@H]1C[C@H](Br)[C@H](C)O1 | +7 ± 1 | 56 ± 1 |  |
| C[C@H]1CC[C@H](CBr)O1 | +8 ± 1 | 61 ± 1 |  |
| C=CCCC(C)(O)Br | +15 ± 1 | 67 ± 1 |  |

C=C1C=CC1=C.O=C=C1NC1=O

| product | reaction energy (kcal/mol) | barrier (kcal/mol) | kind |
|---|---|---|---|
| C=C1C=CC1(C)C(=C=O)N=C=O | -70 ± 1 | 16 ± 1 |  |
| C=C1C2=C[C@H]1[C@]1(NC1=O)C(=O)C2 | -23 ± 1 | 24 ± 1 | [4+2] cycloaddition |
| C=C1C=CC12COC1=C(N1)C2=O | +4 ± 1 | 38 ± 1 | [4+2] cycloaddition |
| C=C1C2=C[C@H]1[C@@]1(NC1=C=O)OC2 | +22 ± 1 | 43 ± 1 | [4+2] cycloaddition |